Easiest reactions found, calculated (electronic energies, gas phase; products apart; ±0.6 kcal/mol)

C/C=C(/OC)N(C)CCC

| product | barrier (kcal/mol) | reaction energy (kcal/mol) |
|---|---|---|
| C=CC.CC/C(=N/C)OC | 51.4 | +9.7 |

---

C=COC(C)(Cl)NN

| product | barrier (kcal/mol) | reaction energy (kcal/mol) |
|---|---|---|
| C=CO/C(C)=N/N.Cl | 13.7 | +7.4 |
| C/C(Cl)=N/N.CC=O | 36.5 | -4.6 |
| C=C(Cl)NN.CC=O | 45.0 | +11.2 |
| C.C=CO/C(Cl)=N/N | 107.0 | +13.6 |

---

C[C@@H](S)/C(N)=N/[C@@H](N)S

| product | barrier (kcal/mol) | reaction energy (kcal/mol) |
|---|---|---|
| C[C@@H](S)/C(N)=N/[C@@H]([NH3+])[S-] | 27.9 | +13.8 |

---

CCC(=C=C(C)Cl)CO

| product | barrier (kcal/mol) | reaction energy (kcal/mol) |
|---|---|---|
| C=O.CCC#CC(C)Cl | 45.9 | +21.2 |
| CC#C/C(=C/O)CC.Cl | 46.0 | +11.1 |
| CC#C/C(=C\C)CO.Cl | 49.0 | +13.3 |
| C=C.CC(Cl)C#CCO | 59.6 | +31.5 |
| CCC1(/C=C(\C)Cl)CO1 | 65.8 | -2.5 |
| CCC1=C(C(C)Cl)OC1 | 80.5 | +0.1 |
| CCC1=CC(C)(Cl)OC1 | 87.6 | -29.0 |
| C=O.CCC=C=C(C)Cl | 89.6 | +20.9 |